Addition: 15 computed examples (electronic energies, gas phase; relative to separate molecules; closed-shell steps only; from a machine-learned potential, ±0.8 kcal/mol)

barrier, reaction energy in kcal/mol
C=COC.COP(=O)(O)O>>C=COCP(O)(O)(O)OC  71.4  24.3
CP(C)N.CP1CCC1=S>>CP(C)NSC1CCP1C  47.7  -8.9
COC(=O)COP(=O)(O)O.NN>>COC(=O)COP(O)(O)(O)NN  32.0  14.2
C=C=C(C)PC.CC1(S)B2C=C21>>C=C(S[C@]1(C)B2C=C21)[C@@H](C)PC  47.2  -32.3
C=COC.O=P(O)(O)OCOC(F)(F)F>>COC(C)OP(=O)(O)OCOC(F)(F)F  13.5  -19.9
C=CCOP(=O)(O)O.Cl>>O=P(O)(O)OCCCCl  35.0  -20.7
C=CC=C.O=P(O)(O)OC[SiH3]>>C=CCC[SiH2]COP(=O)(O)O  59.2  -27.9
C/N=C\OCl.COC(=O)ON>>C=N[C@H](OCl)O[C@@H](OC)ON  62.3  17.7
O=CBr.SC=C1COC1>>OC(Br)C1(C=S)COC1  25.5  -16.1
C/N=C\OCl.COC(=O)ON>>C=N[C@H](OCl)O[C@H](OC)ON  61.0  16.7
COC(=O)COP(=O)(O)O.O=COO>>COC(=O)COP(=O)(O)OC(O)OO  12.7  1.0
COP(=O)(O)O.c1cc[nH]c1>>COP(O)(O)(O)C1C=CN=C1  53.0  42.7
C=P.CC(=O)NCOP(=O)(O)O>>CPOP(=O)(O)OCNC(C)=O  37.1  -34.0
O=C(O)COP(=O)(O)O.OO>>O=C(O)COP(O)(O)(O)OO  22.5  8.9
C=C(C)C(=O)S.C=C=NNC>>C=C(C)C(=O)S/C(C)=N\NC  26.0  -38.5